Calculated reactions, lowest barriers found (gas phase, electronic energies; products apart; ±0.6 kcal/mol)

# C[C@H]1O[C@H](Cl)NC[SiH2]1

| product | barrier (kcal/mol) | reaction energy (kcal/mol) |
|---|---|---|
| CC1OC=NC[SiH2]1.Cl | 14.7 | 12.4 |
| CC(Cl)[SiH2]CNC=O | 41.2 | -16.1 |
| CC(OC=N)[SiH2]CCl | 66.4 | 1.1 |